Calculated reactions, lowest barriers found (gas phase, no zero-point energy; reactants and products apart)

Start: NC(=O)C1C=CCC1.P
  NC(=O)[C@@H]1CCC[C@@H]1P   energy change -0.96 ± 0.03 eV, activation energy 2.02 ± 0.03 eV  (addition)
  NC(=O)[C@@H]1CC[C@H](P)C1   energy change -0.98 ± 0.03 eV, activation energy 2.04 ± 0.03 eV  (addition)
  NC(=O)[C@@H]1CCC[C@H]1P   energy change -1.03 ± 0.03 eV, activation energy 2.08 ± 0.03 eV  (addition)
  NC(=O)[C@@H]1CC[C@@H](P)C1   energy change -1.00 ± 0.03 eV, activation energy 2.08 ± 0.03 eV  (addition)
  N[C@@H](OP)[C@H]1C=CCC1   energy change -0.13 ± 0.03 eV, activation energy 2.98 ± 0.03 eV  (addition)
  NC=O.PC1C=CCC1   energy change 0.18 ± 0.03 eV, activation energy 3.15 ± 0.09 eV
Start: P.[SiH3]C1C=CCC1
  [SiH3][C@@H]1CC[C@@H](P)C1   energy change -0.93 ± 0.02 eV, activation energy 1.99 ± 0.02 eV  (addition)
  [SiH3][C@@H]1CC[C@H](P)C1   energy change -0.95 ± 0.02 eV, activation energy 2.00 ± 0.02 eV  (addition)
  [SiH3][C@@H]1CCC[C@@H]1P   energy change -0.90 ± 0.02 eV, activation energy 2.03 ± 0.09 eV  (addition)
  [SiH3][C@@H]1CCC[C@H]1P   energy change -0.95 ± 0.02 eV, activation energy 2.08 ± 0.09 eV  (addition)
  C1=CCCC1.[SiH3]P   energy change -0.26 ± 0.02 eV, activation energy 3.05 ± 0.02 eV
Start: C#CC1C=CCC1.P
  C#C[C@@H]1CC[C@@H](P)C1   energy change -1.01 ± 0.02 eV, activation energy 1.94 ± 0.02 eV  (addition)
  C#C[C@@H]1CCC[C@@H]1P   energy change -1.00 ± 0.02 eV, activation energy 2.01 ± 0.02 eV  (addition)
  C#C[C@@H]1CCC[C@H]1P   energy change -1.00 ± 0.02 eV, activation energy 2.01 ± 0.02 eV  (addition)
  C=C(P)C1C=CCC1   energy change -1.64 ± 0.02 eV, activation energy 2.06 ± 0.02 eV  (addition)
Start: OC1C=CCC1.c1ccncc1
  O[C@@H]1CC[C@@H]2[C@H]3C=C[C@H](N=C3)[C@@H]21   energy change -0.29 ± 0.04 eV, activation energy 1.39 ± 0.04 eV  ([4+2] cycloaddition)
  OC1=C[C@@H]([C@H]2CC=CC=N2)CC1   energy change 0.16 ± 0.04 eV, activation energy 2.20 ± 0.04 eV  (addition)
  OC1=C[C@@H]([C@H]2C=NC=CC2)CC1   energy change 0.21 ± 0.04 eV, activation energy 2.25 ± 0.04 eV  (addition)
  O[C@@H]1CC=C[C@H]1[C@@H]1C=CC=NC1   energy change 0.40 ± 0.04 eV, activation energy 2.30 ± 0.04 eV  (addition)
  C1=C[C@@H](O[C@H]2C=CCC2)CN=C1   energy change 0.80 ± 0.04 eV, activation energy 3.04 ± 0.04 eV  (addition)